Partners for C=CCO: lowest computed barriers found (gas phase, electronic energies; relative to separate molecules; closed-shell steps only; ±0.4 kcal/mol)

| partner | products | barrier (kcal/mol) | reaction energy (kcal/mol) |
|---|---|---|---|
| methylborane | CBC(C)CO | -4.2 | -33.9 |
| phosphaethene | CPC/C=C\O | 15.2 | -34.9 |
| furan | OC[C@H]1C[C@H]2C=C[C@@H]1O2 | 25.0 | -13.3 |
| hydrogen bromide | CC(Br)CO | 26.2 | -25.4 |
| formic acid | CC(CO)OC=O | 30.0 | -19.7 |
| 2-methoxybutadiene | C=C(OC)C(C)C/C=C/O | 34.4 | -27.7 |
| methyl vinyl ether | COC(C)C/C=C/O | 38.5 | -27.5 |
| hydroxylamine | CC(CO)NO | 44.8 | -25.4 |
| hydrazine | NNCCCO | 45.1 | -19.4 |
| trimethylamine | CC(CO)CN(C)C | 74.2 | -26.9 |